Calculated relative energies of isomers, kcal/mol (gas phase, no zero-point energy; best shapes found; ±0.6 kcal/mol)

CS[C@@H]1C[C@H](C)N(C)C1=O < COC1=N[C@@H](C)C[C@H]1SC < C=CCC(SC)C(=N)OC < C/C=N/C(OC)=C(\C)SC
0.0, 19.9, 35.3, 44.3

NO/C=N/CC=O < C=N/C(=C\O)ON < NOC1=NCC1O < C=N/C(=C/O)ON
0.0, 12.1, 12.8, 16.4

N[C@@H]1CS[C@H](Br)CN1 < N[C@@H]1CS[C@@H](CBr)N1 < N/C=C/SC(N)CBr < N=CCSC(N)CBr
0.0, 1.0, 12.4, 13.8

C#CC/C(CC)=C(/C=C)OC < C#CC/C(CC)=C(\C=C)OC < C#CCC1(CC)CC=C1OC
0.0, 0.9, 2.3